Calculated relative energies of isomers, kcal/mol (gas phase, electronic energies; best shapes found; ±0.8 kcal/mol)

isomer,energy
NC1=C([SiH3])CCCC1Cl,0.0
N=C1[C@H]([SiH3])CCC[C@H]1Cl,1.1
NC1=CCCCC1([SiH3])Cl,2.6

---

isomer,energy
CC(=O)/N=C/C(N)=O,0.0
CC(=O)/N=C/C(=N)O,12.7
C=C(O)/N=C/C(N)=O,13.0
CC(=O)N=C=C(N)O,43.3

---

isomer,energy
OC1=NCc2ccccc2C1,0.0
C=NC(=O)Cc1ccccc1,19.8
C=C1C=CC=CC1CN=C=O,34.3
C=N[C@H]1O[C@H]1c1ccccc1,48.0
O=C1CC2=C[C@H]3C=C[C@@H]2N1C3,60.4

---

isomer,energy
NC/C=N/C(=O)Cc1ccco1,0.0
NCC/N=C1/Cc2occc2O1,16.6
NC/C=[NH+]/C([O-])=C\c1ccco1,21.6
NCC1=NC(=O)C[C@H]2C=C[C@H]1O2,62.6